Isomers by computed energy, kJ/mol (gas phase, electronic energies; best shapes found; from a machine-learned potential, ±2 kJ/mol)

C=C1COC(=N)N1C < C=C(CO)N(C)C#N < CN(C#N)C1(C)CO1 < [C-]#[N+]C/C(CO)=N/C < C=C1CON[C]N1C
0, 83, 123, 156, 292

C#CC1=NC(C)(C#N)OC1 < C#CC(=C/O)/N=C(/C)C#N < C#CN=C=C(C)N=C=CO
0, 18, 272